Calculated reactions (electronic energies, gas phase; relative to separate molecules; machine-learned potential)

CC1=C=[CH:1][C:2](=N)C=C1C>>C/C(C#[CH:1])=C(\C)C=[C:2]=N
broken C1–C2
barrier 28 ± 1 kcal/mol; reaction energy 1 ± 1 kcal/mol

CC1=CC(=N)C=[C:2]=C1[CH3:1]>>CC1=CC(=N)C=[CH:2]C1=[CH2:1]
broken C1–H3; formed C2–H3
barrier 41 ± 1 kcal/mol; reaction energy -52 ± 1 kcal/mol

CC1=C=[CH:1]C(=N)[CH:2]=C1C>>CC1=C(C)[CH2:2]C(=N)[C:1]#C1
broken C1–H3; formed C2–H3
barrier 56 ± 1 kcal/mol; reaction energy 13 ± 1 kcal/mol

CC1=C=C[C:1](=[NH:2])[CH:3]=C1C>>CC(=C=C[C:1]#[N:2])C(C)=[CH2:3]
broken C1–C3, N2–H4; formed C3–H4
barrier 84 ± 2 kcal/mol; reaction energy -23 ± 1 kcal/mol

* * *

C/C=C(\[SH:1])[S:2][C@H]1C[C@@H]1O>>C/C=C(\[S-:1])[SH+:2]C1CC1O
broken S1–H3; formed S2–H3
barrier 40 ± 1 kcal/mol; reaction energy 30 ± 1 kcal/mol

C/C=C(\S)S[C@H:1]1C[C@@H:2]1[OH:3]>>C/C=C(\S)S[CH2:1]C[CH:2]=[O:3]
broken C1–C2, O3–H4; formed C1–H4
barrier 55 ± 2 kcal/mol; reaction energy -17 ± 1 kcal/mol

C/C=C(\S)S[C@H]1[CH2:1][C@@H:2]1[OH:3]>>C/C=C(\S)SC([CH3:1])[CH:2]=[O:3]
broken C1–C2, O3–H4; formed C1–H4
barrier 72 ± 1 kcal/mol; reaction energy -17 ± 1 kcal/mol

* * *

C/[N:3]=[N:4]/C1CO1.C[CH:1]1C=C[N:2]=N1>>C[c:1]1cc[n:2]([N:3](C)[NH:4]C2CO2)n1
broken C1–H5; formed N2–N3, H5–N4
barrier 18 ± 1 kcal/mol; reaction energy -27 ± 1 kcal/mol

C1OC1/[N:4]=N/[CH3:3].CC1N=N[CH:2]=[CH:1]1>>C[C@H]1N=N[C@H:2]([N:4](N=[CH2:3])[C@@H]2CO2)[CH2:1]1
broken C3–H5; formed C1–H5, C2–N4
barrier 36 ± 1 kcal/mol; reaction energy -17 ± 1 kcal/mol